[R]c1ccc[nH]1 with phosphine (addition): computed barriers for 8 substituents R (gas phase, no zero-point energy; relative to separate molecules; lowest routes found; ±0.6 kcal/mol)

R = dimethylamino: CN(C)c1ccc[nH]1.P → CN(C)C1=CCC(P)N1

barrier, kcal/mol
CN(C)c1ccc[nH]1.P → CN(C)C1=CCC(P)N1: 50
Oc1ccc[nH]1.P → OC1=CCC(P)N1: 50
P.c1c[nH]c(C2CC2)c1 → PC1CC=C(C2CC2)N1: 51
P.c1cc[nH]c1 → PC1CC=CN1: 52
CP(C)c1ccc[nH]1.P → CP(C)C1=CCC(P)N1: 53
ClCc1ccc[nH]1.P → PC1CC=C(CCl)N1: 53
N#CCc1ccc[nH]1.P → N#CCC1=CCC(P)N1: 53
NCc1ccc[nH]1.P → NCC1=CCC(P)N1: 53